Easiest reactions found, calculated (electronic energies, gas phase; reactants and products apart; closed-shell steps only)

reaction, barrier, reaction energy (kcal/mol)
CC=C=O.NN>>C/C=C(/O)NN,23 ± 1,-19 ± 1
CC=C=O.NN>>CCC(=O)NN,34 ± 1,-44 ± 1
CC=C=O.NN>>C=CC(=O)NN.[H][H],53 ± 1,-8 ± 1
C=C(C)C(=O)C(=O)O>>C=C(C)C1(O)OC1=O,33 ± 1,30 ± 1
C=C(C)C(=O)C(=O)O>>CC(C)=C=O.O=C=O,57 ± 1,-3 ± 1
C#CCCC(C)(O)C=S>>CC1(O)CC=C=CSC1,38 ± 1,-7 ± 1
C#CCCC(C)(O)C=S>>C#CCCC(C)=O.[CH]S,59 ± 1,64 ± 1
C#CCCC(C)(O)C=S>>C=C1CCC(C)(C=S)O1,62 ± 1,-25 ± 1
C#CCCC(C)(O)C=S>>C#CCCC(C)=C=S.O,75 ± 1,17 ± 1
C#CCCC(C)(O)C=S>>C=C1CCC(O)(C=S)C1,86 ± 1,-29 ± 1
C#CCCC(C)(O)C=S>>C#CCC.CC(=O)C=S,95 ± 1,14 ± 1
CN(CF)C(N)(O)C#N>>CN(CF)C(=O)C#N.N,44 ± 1,-1 ± 1
CN(CF)C(N)(O)C#N>>CN(CF)C(=N)C#N.O,49 ± 1,6 ± 1
CN(CF)C(N)(O)C#N>>C/N=C\F.N=C=C(N)O,71 ± 1,48 ± 1
CC(=C=O)CO.P>>C/C(CO)=C(\O)P,35 ± 1,-18 ± 1
CC(=C=O)CO.P>>CC(P)(C=O)CO,39 ± 1,-28 ± 1
CC(=C=O)CO.P>>CC(CO)C(=O)P,50 ± 1,-29 ± 1
CC(=C=O)CO.P>>CC(=C=O)COP.[H][H],67 ± 1,6 ± 1
N#Cc1ccc(CC(=C=O)CO)cc1>>C=O.N#Cc1ccc(CC=C=O)cc1,63 ± 1,21 ± 1
N#Cc1ccc(CC(=C=O)CO)cc1>>N#Cc1ccc(/C=C(\[C]O)CO)cc1,86 ± 1,48 ± 1
COCCC=C=O>>CO[C@@H]1C[C@@H]1C=O,53 ± 1,5 ± 1
COCCC=C=O>>O=CC1CCOC1,57 ± 1,-17 ± 1
COCCC=C=O>>CO[C@@H]1C[C@H]1C=O,58 ± 2,4 ± 1
COCCC=C=O>>C=CC=C=O.CO,71 ± 1,13 ± 1
COCCC=C=O>>CC1CCOC1=O,71 ± 1,-44 ± 1
COCCC=C=O>>C#CO.C=COC,77 ± 1,52 ± 1
COCCC=C=O>>COC1CC=C1O,89 ± 1,12 ± 1
COCCC=C=O>>C=O.CCC=C=O,91 ± 2,9 ± 1
COCCC=C=O>>COCCC#CO,92 ± 1,30 ± 1
CC1CN(C)C/C1=C\N>>CC1C[NH+](C)C/C1=C\[NH-],47 ± 1,44 ± 1
CC1CN(C)C/C1=C\N>>C=C(CN)C(C)/C=N/C,70 ± 2,10 ± 1
CC1CN(C)C/C1=C\N>>C=C(CN)C(C)/C=N\C,71 ± 2,14 ± 1